Calculated relative energies of isomers, kcal/mol (electronic energies, gas phase; best shapes found)

C=C1C=COC1(C)Cl  0.0
C=C(/C=C\Cl)C(C)=O  6.0 ± 0.6
CC(=O)C1=CC(Cl)C1  9.5 ± 0.6
C=C(O)C(=C)/C=C\Cl  15.0 ± 0.6
CC1=C(/C=C\Cl)CO1  23.9 ± 0.6

C=C=C(C)/C(NC)=C(\C)N  0.0
C#C/C(C)=C(/NC)C(C)N  0.9 ± 0.7
C=C=C(C)[C@]1([C@@H](C)N)CN1  10.2 ± 0.7
C=C=C(C)[C@]1(NC)N[C@@H]1C  15.2 ± 0.7
CN/C(=C(/C)N)C1(C)C=C1  23.9 ± 0.7

C=CC1(CF)OC(=O)CC1=C  0.0
C#C[C@H]1C(=O)O[C@H](CF)[C@@H]1C  12.3 ± 0.8
C=CC(CF)Oc1ccco1  21.3 ± 0.8
C[C@H]1C=C=CC(=O)O[C@H]1CF  29.5 ± 0.8
C#CCC(=O)OC(C=C)CF  32.2 ± 0.8
C#CCC(=O)OC/C=C/CF  32.7 ± 0.8
C#CCC(=O)OC/C=C\CF  33.6 ± 0.8
C#C/C=C(\O)OC(C=C)CF  50.4 ± 0.8

CC1(O)CC=C(c2ccc(F)cc2)O1  0.0
C=CC(OC(C)=O)c1ccc(F)cc1  2.1 ± 1.0
C=C/C=C1\C=CC(F)=CC1OC(C)=O  27.1 ± 1.0

NC(=O)[C@@](O)(F)[C@H](N)Cl  0.0
N=C(O)[C@@](O)(F)[C@H](N)Cl  18.7 ± 0.6
N[C@]1(O)N[C@H](Cl)[C@]1(O)F  29.4 ± 0.6

C=C(C=O)CC(=O)OC  0.0
COC(=O)CC(C)=C=O  3.9 ± 0.4
COC1(O)CC(=C=O)C1  35.3 ± 0.4